Isomers, calculated energies in kcal/mol (electronic energies, gas phase; best shapes found)

CC(O)/N=C/CO  0
CC(/C=C/O)NO  36 ± 1
C=CC(CO)NO  41 ± 1
C[C@H]1[C@@H](CO)N1O  47 ± 1

C/C=C(\F)CC=O  0
CC1OCC=C1F  4 ± 1
C=C[C@]1(F)O[C@@H]1C  15 ± 1
C[C@]1(F)[C@H]2CO[C@H]21  35 ± 1

C=C(P[SiH3])C(=O)O  0
C=CC(=O)OP[SiH3]  1 ± 1
C=C[C-](O)/[O+]=P/[SiH3]  43 ± 2
C=C[C-](O)/[O+]=P\[SiH3]  45 ± 1
C=C=C(O)OP[SiH3]  45 ± 1
C=C([SiH3])[C-](O)[O+]=P  47 ± 1

CC(C)(C)C(=N)Br  0
CC(=N)C(C)(C)Br  1 ± 1
CC(=N)C(C)CBr  3 ± 1